Substituent effects on [R]CN=C=S with acetic acid (addition), calculated (gas phase, no zero-point energy; relative to separate molecules; lowest routes found; from a machine-learned potential, ±0.7 kcal/mol)

R = cyclopropyl: CC(=O)O.S=C=NCC1CC1 → CC(=O)OC(=S)NCC1CC1

R,barrier / kcal/mol,reaction energy / kcal/mol
chloro,15.9,-8.4
ethynyl,16.9,-8.3
H,18.0,-7.1
methyl,18.2,-6.4
cyclopropyl,18.7,-6.7
methylsulfinyl,18.7,-8.4
methoxymethyl,21.1,-7.5